Computed reactions, easiest found (gas phase, no zero-point energy; reactants and products apart; closed-shell steps only; machine-learned potential)

Reactant: CC1C=C(SS)C1=O
Product: C/C=C/C(=C=O)SS
Barrier: 1.19 ± 0.02 eV
Reaction energy: -0.11 ± 0.02 eV

Reactant: CC1C=C(SS)C1=O
Product: CC(C=C=S)C(=O)S
Barrier: 2.77 ± 0.03 eV
Reaction energy: -0.15 ± 0.02 eV

Reactant: CC1C=C(SS)C1=O
Product: CC1=CC(=S)C1=O.S
Barrier: 2.81 ± 0.02 eV
Reaction energy: +0.75 ± 0.02 eV

---

Reactant: CP(C)CC(=O)NCC=O
Product: CP(C)CC(=O)N/C=C\O
Barrier: 1.48 ± 0.03 eV
Reaction energy: +0.14 ± 0.03 eV

Reactant: CP(C)CC(=O)NCC=O
Product: CP(C)CC1=NCC(O)O1
Barrier: 2.21 ± 0.03 eV
Reaction energy: +0.25 ± 0.03 eV

Reactant: CP(C)CC(=O)NCC=O
Product: C=C(O)NCC=O.C=PC
Barrier: 2.59 ± 0.03 eV
Reaction energy: +2.48 ± 0.03 eV

Reactant: CP(C)CC(=O)NCC=O
Product: CP(C)CC(=O)N1CC1O
Barrier: 2.60 ± 0.03 eV
Reaction energy: +1.14 ± 0.03 eV

Reactant: CP(C)CC(=O)NCC=O
Product: CP(C)CC(=O)N/C=C/O
Barrier: 3.06 ± 0.03 eV
Reaction energy: +0.42 ± 0.03 eV

Reactant: CP(C)CC(=O)NCC=O
Product: CP(C)C.O=C=NCC=O
Barrier: 3.92 ± 0.03 eV
Reaction energy: +0.87 ± 0.03 eV

---

Reactant: C=C[C@]12O[C@H]1[C@]2(O)OC
Product: C=CC(=O)/C=C(/O)OC
Barrier: 1.01 ± 0.02 eV
Reaction energy: -2.71 ± 0.02 eV

Reactant: C=C[C@]12O[C@H]1[C@]2(O)OC
Product: C=C/C(C=O)=C(\O)OC
Barrier: 1.01 ± 0.02 eV
Reaction energy: -2.72 ± 0.02 eV

Reactant: C=C[C@]12O[C@H]1[C@]2(O)OC
Product: C=C[C@]12O[C@H]1C2=O.CO
Barrier: 2.26 ± 0.02 eV
Reaction energy: +0.63 ± 0.02 eV

---

Reactant: N/C(CCl)=C(N)/N=C\F
Product: C=C(N)/C(N)=N\C(F)Cl
Barrier: 0.92 ± 0.03 eV
Reaction energy: -0.24 ± 0.03 eV

Reactant: N/C(CCl)=C(N)/N=C\F
Product: N=C(CCl)C(=N)/N=C\F.[H][H]
Barrier: 3.23 ± 0.03 eV
Reaction energy: +1.20 ± 0.03 eV

---

Reactant: C=CC(Br)C#N.C=CNC(C)=N
Product: CC(=N)/N=C/C[C@H](C)[C@H](Br)C#N
Barrier: 1.41 ± 0.04 eV
Reaction energy: -1.08 ± 0.04 eV

Reactant: C=CC(Br)C#N.C=CNC(C)=N
Product: C=CN(CCC(Br)C#N)C(C)=N
Barrier: 2.45 ± 0.04 eV
Reaction energy: -0.95 ± 0.04 eV

Reactant: C=CC(Br)C#N.C=CNC(C)=N
Product: C=CC(Br)C(=N)N(C=C)C(C)=N
Barrier: 2.77 ± 0.04 eV
Reaction energy: -0.26 ± 0.04 eV

---

Reactant: CCCNC(=O)CP(=O)(O)O
Product: CCCN1C(=O)CP1(O)(O)O
Barrier: 1.70 ± 0.03 eV
Reaction energy: +1.26 ± 0.03 eV

Reactant: CCCNC(=O)CP(=O)(O)O
Product: CCC/N=C(\O)CP(=O)(O)O
Barrier: 1.74 ± 0.03 eV
Reaction energy: +0.71 ± 0.03 eV

Reactant: CCCNC(=O)CP(=O)(O)O
Product: C=P(O)(O)O.CCCN=C=O
Barrier: 2.71 ± 0.03 eV
Reaction energy: +2.77 ± 0.03 eV

Reactant: CCCNC(=O)CP(=O)(O)O
Product: CCCNC(=O)C=P(O)(O)O
Barrier: 3.01 ± 0.03 eV
Reaction energy: +1.78 ± 0.03 eV

Reactant: CCCNC(=O)CP(=O)(O)O
Product: C=CC.N=C(O)CP(=O)(O)O
Barrier: 3.12 ± 0.03 eV
Reaction energy: +1.57 ± 0.03 eV

Reactant: CCCNC(=O)CP(=O)(O)O
Product: C=CC.NC(=O)CP(=O)(O)O
Barrier: 3.97 ± 0.03 eV
Reaction energy: +0.91 ± 0.03 eV

---

Reactant: O=C(COP(=O)(O)O)NCCO
Product: O=P([O-])(O)OC/C(O)=[NH+]/CCO
Barrier: 1.20 ± 0.04 eV
Reaction energy: +1.07 ± 0.04 eV

Reactant: O=C(COP(=O)(O)O)NCCO
Product: C=CNC(=O)COP(=O)(O)O.O
Barrier: 2.88 ± 0.04 eV
Reaction energy: +0.50 ± 0.04 eV

Reactant: O=C(COP(=O)(O)O)NCCO
Product: COP(=O)(O)O.O=C1NCCO1
Barrier: 4.11 ± 0.04 eV
Reaction energy: +0.33 ± 0.04 eV

---

Reactant: COC(=O)CNC(=O)COS(=O)(=O)O
Product: COC(=O)CN1C(=O)COS1(=O)(O)O
Barrier: 2.88 ± 0.04 eV
Reaction energy: +1.96 ± 0.04 eV

Reactant: COC(=O)CNC(=O)COS(=O)(=O)O
Product: COC(=O)CN/C(O)=C\OS(=O)(=O)O
Barrier: 3.27 ± 0.04 eV
Reaction energy: +1.43 ± 0.04 eV

---

Reactant: CCON(C#N)/C(C)=C(\S)Cl
Product: C/C(=N\C#N)C(S)Cl.CC=O
Barrier: 0.87 ± 0.03 eV
Reaction energy: -1.59 ± 0.03 eV

Reactant: CCON(C#N)/C(C)=C(\S)Cl
Product: C/C(N=C=N)=C(/S)Cl.CC=O
Barrier: 1.06 ± 0.09 eV
Reaction energy: -1.37 ± 0.03 eV

Reactant: CCON(C#N)/C(C)=C(\S)Cl
Product: C/C(=N/C#N)C(=S)Cl.CCO
Barrier: 1.14 ± 0.03 eV
Reaction energy: -1.16 ± 0.03 eV

---

Reactant: CNC(=O)CC1CO1
Product: C=C(NC)OCC=O
Barrier: 2.01 ± 0.02 eV
Reaction energy: +0.69 ± 0.02 eV

Reactant: CNC(=O)CC1CO1
Product: C/N=C(/O)CC1CO1
Barrier: 2.07 ± 0.02 eV
Reaction energy: +0.67 ± 0.02 eV

Reactant: CNC(=O)CC1CO1
Product: CNC(=O)CCC=O
Barrier: 2.64 ± 0.09 eV
Reaction energy: -0.98 ± 0.02 eV

Reactant: CNC(=O)CC1CO1
Product: CNC(=O)/C=C/CO
Barrier: 2.67 ± 0.02 eV
Reaction energy: -0.43 ± 0.02 eV

Reactant: CNC(=O)CC1CO1
Product: CNC(=O)CC(C)=O
Barrier: 2.67 ± 0.09 eV
Reaction energy: -1.24 ± 0.02 eV

Reactant: CNC(=O)CC1CO1
Product: C=CCOC(=O)NC
Barrier: 2.96 ± 0.02 eV
Reaction energy: -0.62 ± 0.02 eV

Reactant: CNC(=O)CC1CO1
Product: CC1CO1.CN=C=O
Barrier: 3.81 ± 0.02 eV
Reaction energy: +0.83 ± 0.02 eV

---

Reactant: C/C=C(\C)C(C)/N=N/S
Product: C/C=C(\C)C(C)NN=S
Barrier: 1.24 ± 0.03 eV
Reaction energy: -0.02 ± 0.03 eV

Reactant: C/C=C(\C)C(C)/N=N/S
Product: C=C1[C@H](C)NN(S)[C@@H]1C
Barrier: 2.49 ± 0.09 eV
Reaction energy: +0.01 ± 0.03 eV

Reactant: C/C=C(\C)C(C)/N=N/S
Product: C/C=C(\C)[C-](C)/[NH+]=N/S
Barrier: 2.82 ± 0.03 eV
Reaction energy: +0.59 ± 0.03 eV

Reactant: C/C=C(\C)C(C)/N=N/S
Product: CC1=NN(S)[C@H](C)[C@@H]1C
Barrier: 2.82 ± 0.03 eV
Reaction energy: -0.74 ± 0.03 eV

Reactant: C/C=C(\C)C(C)/N=N/S
Product: C/C=N/NS.CC#CC
Barrier: 2.91 ± 0.03 eV
Reaction energy: +1.50 ± 0.03 eV

---

Reactant: CP(C)(=O)CC(=O)NCCO
Product: CP1(C)(O)CC(=O)N1CCO
Barrier: 1.75 ± 0.03 eV
Reaction energy: +1.49 ± 0.03 eV

Reactant: CP(C)(=O)CC(=O)NCCO
Product: CP(C)(=O)CC1(O)NCCO1
Barrier: 2.10 ± 0.03 eV
Reaction energy: +0.62 ± 0.03 eV

Reactant: CP(C)(=O)CC(=O)NCCO
Product: C=P(C)(C)O.O=C=NCCO
Barrier: 2.76 ± 0.03 eV
Reaction energy: +2.69 ± 0.03 eV

Reactant: CP(C)(=O)CC(=O)NCCO
Product: C=O.CNC(=O)CP(C)(C)=O
Barrier: 3.87 ± 0.03 eV
Reaction energy: +1.07 ± 0.03 eV